Addition: 10 computed examples (electronic energies, gas phase; relative to separate molecules; closed-shell steps only; from a machine-learned potential, ±3 kJ/mol)

reaction energy in kJ/mol
- N=CCPCO.O=CC(O)CO → N=CCP(CO)[C@H](O)[C@H](O)CO: -56
- CC(=O)Nc1ccc(C(F)(F)F)cc1.S → CC(O)(S)Nc1ccc(C(F)(F)F)cc1: 30
- C=COC.CS(=O)CC(N)=O → [CH2-][S+](CC(N)=O)OCCOC: 102
- C=C(C)NNC.C=C(O)C(N)=O → CN/N=C(\C)CC(C)(O)C(N)=O: -150
- CC(=O)NS(C)=O.O=COO → C=C(NS(C)=O)OC(O)OO: 71
- CC(=O)O.NC(=O)CCC(=O)O → CC(=O)OC(N)(O)CCC(=O)O: 16
- CO/N=C1\NS1.N=C(N)CCS → CONC1(N/C(N)=C\CS)NS1: -58
- CN.NC(=O)CC(N)=O → CNC(N)(O)CC(N)=O: 6
- C=CC=C.CC(=O)NS(C)=O → C=CCCO/C(C)=N\S(C)=O: -2
- C=COC.CONC(C)=O → COC(C)N(OC)C(C)=O: -104